Isomers, calculated energies in kJ/mol (electronic energies, gas phase; best shapes found)

isomer,energy
O=C=N/C(SC#CCl)=C(/Cl)Br,0
O=C1N=C(SC#CCl)C1(Cl)Br,61 ± 3
[O-]C1=N/C(=C(/Cl)Br)[S+]=C=C1Cl,105 ± 9
O=C1/C(=C(/Cl)Br)N1C(Cl)=C=S,153 ± 3